Computed barriers and reaction energies (electronic energies, gas phase; machine-learned potential, ±2 kJ/mol)

C[N:1]1C(C(N)=O)=C[CH2:2]1 → C/[N:1]=C(/C=[CH2:2])C(N)=O (ring opening): broken N1–C2; energy change -52 kJ/mol, barrier 127 kJ/mol

CN1CC=C1C([NH2:1])=[O:2] → CN1CC=C1C(=[NH:1])[OH:2] ([1,3] hydrogen shift): broken N1–H3; formed O2–H3; energy change 46 kJ/mol, barrier 195 kJ/mol

CN1C(C(N)=[O:2])=C[CH2:1]1 → CN1/C(=C(/N)[OH:2])C=[CH:1]1 ([1,5] hydrogen shift): broken C1–H3; formed O2–H3; energy change 109 kJ/mol, barrier 302 kJ/mol

---

N#CCC(=O)CC(=O)C([NH2:1])=[O:2] → N#CCC(=O)CC(=O)C(=[NH:1])[OH:2] ([1,3] hydrogen shift): broken N1–H3; formed O2–H3; energy change 62 kJ/mol, barrier 219 kJ/mol

NC(=O)[C:2](CC(=O)[CH2:3]C#[N:4])=[O:1] → NC(=O)[C:2]1([OH:1])CC(=O)[CH:3]=C=[N:4]1 (rearrangement): broken C3–H5; formed O1–H5, C2–N4; energy change 175 kJ/mol, barrier 223 kJ/mol